Loss of carbon monoxide: 6 computed examples (gas phase, electronic energies; products apart; closed-shell steps only; machine-learned potential, ±0.6 kcal/mol)

(barrier, reaction energy; kcal/mol)
- O=C1OCP1 → C1OP1.[C-]#[O+]: 55.7, 14.9
- O=CSC#CCCBr → S=C=CCCBr.[C-]#[O+]: 30.5, -8.6
- C/C(C=C=C=O)=C\S → C#C/C(C)=C/S.[C-]#[O+]: 78.2, 4.1
- COCCC(C)(C)C(=O)O → COCCC(C)(C)O.[C-]#[O+]: 106.6, 23.4
- CP(C(=O)F)C1(Br)CO1 → CP(F)C1(Br)CO1.[C-]#[O+]: 40.6, -8.9
- COC(=O)P1CCCC1 → COP1CCCC1.[C-]#[O+]: 62.1, 7.5